Calculated reaction path (electronic energies, gas phase; machine-learned potential, ±0.6 kcal/mol)

CC1=CCN=C1F → CC1=C(F)N=CC1 ([1,5] hydrogen shift)

13
reactant, positions in Å
C -0.13 0.68 1.82
C -0.04 0.14 0.44
C 0.95 -0.52 -0.19
C 0.49 -0.82 -1.58
N -0.86 -0.28 -1.71
C -1.10 0.23 -0.57
F -2.24 0.83 -0.28
H 0.76 0.43 2.40
H -1.01 0.28 2.33
H -0.23 1.77 1.81
H 1.91 -0.80 0.22
H 1.13 -0.36 -2.34
H 0.46 -1.89 -1.79

13
transition state, 33.3 kcal/mol above the reactant
C -0.04 0.87 1.69
C -0.12 0.12 0.40
C 0.86 -0.67 -0.23
C 0.26 -1.10 -1.50
N -0.98 -0.59 -1.63
C -1.17 0.09 -0.51
F -2.31 0.74 -0.33
H 0.89 0.63 2.21
H -0.87 0.60 2.34
H -0.08 1.94 1.53
H 1.80 -1.02 0.17
H 1.15 -0.12 -1.39
H 0.69 -1.80 -2.20

13
product, 7.0 kcal/mol relative to the reactant
C 0.01 1.00 1.56
C -0.15 0.18 0.33
C 0.95 -0.43 -0.49
C 0.17 -1.12 -1.57
N -1.10 -0.97 -1.46
C -1.27 -0.18 -0.31
F -2.51 0.12 0.03
H 0.52 0.43 2.34
H -0.96 1.31 1.94
H 0.60 1.89 1.37
H 1.55 -1.15 0.08
H 1.65 0.30 -0.90
H 0.60 -1.69 -2.38

Changing bonds at start, saddle and product (Å; atoms numbered as listed): C4–H12 1.09, 1.32, 2.15; C3–H12 2.16, 1.31, 1.09


O=C1CC=C2CCOC1C2 → C=CC(=C)CCOC=C=O

20
reactant, positions in Å
O -1.39 -0.90 -2.56
C -0.62 -0.48 -1.73
C 0.89 -0.75 -1.78
C 1.40 -0.77 -0.37
C 0.99 0.22 0.45
C 0.62 -0.02 1.87
C -0.94 -0.09 1.81
O -1.42 -0.50 0.53
C -1.09 0.39 -0.55
C 0.11 1.27 -0.17
H 1.33 0.05 -2.38
H 1.06 -1.69 -2.31
H 1.83 -1.67 0.03
H 1.03 -0.96 2.23
H 0.91 0.78 2.55
H -1.33 -0.82 2.51
H -1.36 0.89 2.07
H -1.98 0.95 -0.85
H -0.16 2.05 0.53
H 0.53 1.73 -1.06

20
transition state, 59.7 kcal/mol above the reactant
O -1.64 -0.75 -2.88
C -1.22 -0.70 -1.76
C 0.57 -0.68 -1.73
C 1.06 -0.75 -0.41
C 1.12 0.41 0.46
C 0.58 0.18 1.84
C -0.92 -0.05 1.67
O -1.06 -1.01 0.60
C -1.78 -0.64 -0.48
C 1.43 1.64 0.01
H 0.69 0.26 -2.25
H 0.77 -1.54 -2.35
H 1.26 -1.72 0.03
H 1.03 -0.72 2.28
H 0.77 1.02 2.51
H -1.38 -0.47 2.56
H -1.41 0.87 1.38
H -2.61 0.03 -0.33
H 1.41 2.49 0.67
H 1.75 1.80 -1.01

20
product, 35.5 kcal/mol relative to the reactant
O -2.45 -0.96 -2.50
C -2.47 -1.00 -1.34
C 1.35 -0.40 -1.94
C 1.29 -0.62 -0.62
C 1.32 0.45 0.40
C 0.45 0.26 1.62
C -1.03 0.22 1.29
O -1.31 -1.04 0.68
C -2.50 -1.07 -0.02
C 2.09 1.53 0.27
H 1.39 0.60 -2.34
H 1.34 -1.22 -2.64
H 1.18 -1.63 -0.25
H 0.71 -0.67 2.13
H 0.63 1.07 2.32
H -1.63 0.32 2.20
H -1.30 1.03 0.61
H -3.44 -1.17 0.50
H 2.09 2.31 1.02
H 2.74 1.65 -0.58

Changing bonds at start, saddle and product (Å; atoms numbered as listed): C2–C3 1.54, 1.79, 3.91; C9–C10 1.53, 3.97, 5.28


C=C(O)C/C(C)=C1\C=CC1S → C=C(O)CC(C)=C=C/C=C\S (ring opening)

23
reactant, positions in Å
C 2.14 -2.30 1.23
C 1.68 -1.45 0.32
O 2.38 -0.38 -0.15
C 0.32 -1.53 -0.32
C -0.57 -0.40 0.12
C -1.08 -0.45 1.53
C -0.87 0.60 -0.72
C -0.55 0.97 -2.10
C -1.24 2.13 -2.03
C -1.67 1.91 -0.60
S -1.14 3.13 0.63
H 1.54 -3.13 1.56
H 3.13 -2.19 1.67
H 3.22 -0.34 0.31
H -0.13 -2.48 -0.05
H 0.45 -1.50 -1.40
H -0.26 -0.59 2.23
H -1.76 -1.29 1.66
H -1.61 0.47 1.79
H 0.02 0.49 -2.88
H -1.42 2.95 -2.71
H -2.74 1.78 -0.44
H 0.16 3.05 0.32

23
transition state, 48.1 kcal/mol above the reactant
C 2.13 -2.67 0.96
C 1.70 -1.75 0.09
O 2.51 -0.83 -0.51
C 0.28 -1.56 -0.33
C -0.31 -0.28 0.23
C -0.71 -0.30 1.68
C -0.45 0.78 -0.54
C -0.29 1.46 -1.74
C -1.50 2.10 -1.92
C -2.15 2.18 -0.66
S -1.72 3.24 0.71
H 1.43 -3.36 1.39
H 3.17 -2.75 1.23
H 3.41 -0.96 -0.19
H -0.31 -2.41 0.01
H 0.24 -1.53 -1.42
H 0.13 -0.58 2.30
H -1.50 -1.05 1.84
H -1.09 0.67 2.00
H 0.62 1.50 -2.33
H -1.97 2.34 -2.87
H -3.23 2.10 -0.63
H -0.39 3.10 0.67

23
product, 3.5 kcal/mol relative to the reactant
C 1.90 -2.87 1.30
C 1.66 -1.95 0.36
O 2.62 -1.42 -0.45
C 0.32 -1.37 0.06
C 0.28 0.13 0.26
C 0.73 0.66 1.60
C -0.18 0.92 -0.68
C -0.59 1.70 -1.67
C -1.94 2.15 -1.97
C -3.09 1.96 -1.28
S -3.37 1.11 0.21
H 1.09 -3.24 1.91
H 2.89 -3.27 1.46
H 3.47 -1.81 -0.23
H -0.41 -1.83 0.72
H 0.04 -1.60 -0.97
H 1.76 0.37 1.79
H 0.12 0.23 2.39
H 0.65 1.74 1.64
H 0.17 2.05 -2.35
H -2.04 2.72 -2.88
H -4.00 2.38 -1.68
H -2.10 0.71 0.41

Changing bonds at start, saddle and product (Å; atoms numbered as listed): C7–C10 1.54, 2.20, 3.15